Isomers by computed energy, kcal/mol (gas phase, electronic energies; best shapes found; ±0.6 kcal/mol)

| isomer | energy |
|---|---|
| C[C@H](F)[C@@H](O)C(=O)C(=N)F | 0.0 |
| C[C@H](F)[C@H]1O[C@@](N)(F)C1=O | 7.0 |
| C[C@H](F)C1=C(O)[C@](N)(F)O1 | 25.6 |

| isomer | energy |
|---|---|
| CC(C)(F)/C=N/C=O | 0.0 |
| C[C@]1(F)C[C@H]1/N=C\O | 19.9 |
| CO/C=N\C=C(\C)F | 20.0 |

| isomer | energy |
|---|---|
| C[SiH](F)OCOC(=O)Cl | 0.0 |
| C[SiH](Cl)OCOC(=O)F | 8.0 |
| C[Si@H]1OCO[C@@](F)(Cl)O1 | 21.8 |

| isomer | energy |
|---|---|
| OCNC1CCSNC1 | 0.0 |
| ONCC1CCSNC1 | 30.4 |
| N=CC(CCS)CNO | 36.0 |
| C=NSCCCCNO | 45.2 |

| isomer | energy |
|---|---|
| C=C(P)CC(=O)CC | 0.0 |
| CCC1=CC(P)CO1 | 1.6 |
| CCC1(C)OCC1=P | 20.1 |
| C/C=C1\CC1(P)CO | 30.2 |
| CC[C@]12C[C@@]1(P)CO2 | 31.5 |

| isomer | energy |
|---|---|
| CN[C@H](C)[C@@H](N)C=N | 0.0 |
| CNC(C)/C(N)=C\N | 2.0 |
| CN[C@H](C)[C@H]1N[C@@H]1N | 13.6 |